[4+2] cycloaddition, calculated (gas phase, no zero-point energy; relative to separate molecules; machine-learned potential)

(barrier, reaction energy; kcal/mol)
- C=NC(C)=S.FC1N=CCN1 → CC1=NCN2[C@H](CN[C@@H]2F)S1: 3.9 ± 0.8, -36.2 ± 0.8
- C=C(C)CS.O=C=C=C(N=O)N1OO1 → CC1(CS)CC(=C=O)C(N2OO2)=NO1: 7.2 ± 2.2, -74.2 ± 2.2
- C=C1CNC1=C.S=C=CN1CO1 → C(=C1\CC2=C(CS1)NC2)/N1CO1: 10.4 ± 0.9, -42.6 ± 0.8
- C=CC#CC=O.Cc1csc(N)c1 → CC1=C[C@@]2(N)C[C@@H](C#CC=O)[C@@H]1S2: 23.4 ± 0.9, -13.6 ± 0.9
- C=CC(F)P.O=C(Cl)/N=N\Br → F[C@@H](P)[C@H]1CN(Br)N=C(Cl)O1: 28.8 ± 0.9, -14.5 ± 0.8
- C=CC(F)P.O=C(Cl)/N=N\Br → F[C@@H](P)[C@H]1COC(Cl)=NN1Br: 30.7 ± 0.8, -10.0 ± 0.8
- C=C(F)/N=C\F.C=C1SC1CBr → FC1=N[C@@H](F)C[C@@]2(C1)S[C@H]2CBr: 32.2 ± 0.8, -57.1 ± 0.8
- C#C/C=C/CO.O=CC(F)CF → OC[C@@H]1C=C=CO[C@@H]1[C@H](F)CF: 33.4 ± 0.8, -1.4 ± 0.8
- C/N=C1\CC1=O.C1=CNCCC1 → CN1C2=C(C2)O[C@@H]2NCCC[C@@H]21: 35.7 ± 0.8, -6.1 ± 0.9
- C=C(F)/N=C\F.C=C1SC1CBr → FC1=N[C@@H](F)[C@@]2(CC1)S[C@H]2CBr: 36.1 ± 0.9, -57.5 ± 0.8